Isomers, calculated energies in eV (electronic energies, gas phase; best shapes found)

| isomer | energy |
|---|---|
| C=C(C=C1CC1)c1ccc(N)cc1 | 0.00 |
| CC/C=C1C=C/1c1ccc(N)cc1 | 0.66 ± 0.04 |
| Nc1ccc(C2=CC2C2CC2)cc1 | 0.87 ± 0.04 |
| N=C1C=CC(C2=CC2C2CC2)=CC1 | 2.07 ± 0.04 |

| isomer | energy |
|---|---|
| C=C(NC=O)C(F)=S | 0.00 |
| C=CNC(=O)C(F)=S | 0.24 ± 0.02 |
| C=C1NC(=O)C1(F)S | 0.58 ± 0.02 |
| C[C@@]12NC(=O)[C@]1(F)S2 | 0.84 ± 0.02 |
| C=C(N)C1(F)SC1=O | 0.95 ± 0.02 |
| C=C1N=C(O)C1(F)S | 1.30 ± 0.02 |
| C=C1[NH+]=C(O)C1(F)[S-] | 2.06 ± 0.02 |

| isomer | energy |
|---|---|
| C[C@@H](F)[C@](C)(F)N=N | 0.00 |
| C[C@@H](F)[C@@]1(F)CN1N | 0.89 ± 0.02 |
| C[C@@H](F)[C@@]1(F)[CH-]N1[NH3+] | 3.24 ± 0.02 |

| isomer | energy |
|---|---|
| CC/C(=C/C1=CCS1)SC | 0.00 |
| CCC(=C=C1CCS1)SC | 0.45 ± 0.03 |
| C/C=C(\C#CCCS)SC | 0.53 ± 0.03 |

| isomer | energy |
|---|---|
| CCN1CC(=O)C1 | 0.00 |
| OC12CCN(C1)C2 | 0.28 ± 0.02 |
| CCN1C=C(O)C1 | 0.75 ± 0.02 |
| CCN1C[C@@H]2O[C@@H]21 | 1.16 ± 0.02 |

| isomer | energy |
|---|---|
| CCNO/C=C(/S)CC | 0.00 |
| CCNOCC(=S)CC | 0.05 ± 0.03 |
| CCN1OCC1(S)CC | 0.21 ± 0.03 |

| isomer | energy |
|---|---|
| CC1=C(CF)CCC(C=O)C1 | 0.00 |
| CC1=C[C@@H]2CC[C@@]1(CF)OC2 | 0.20 ± 0.03 |
| CC1=CC(CO)CC/C1=C/F | 0.36 ± 0.03 |
| CCC1C=C(C)/C(=C\F)OC1 | 0.74 ± 0.03 |

| isomer | energy |
|---|---|
| SCSCOc1ccccc1 | 0.00 |
| C1=C[C@@H]2OCSCS[C@H]2C=C1 | 0.90 ± 0.03 |
| S[C@@H]1SCOC2=C[C@@H]1C=CC2 | 2.09 ± 0.03 |

| isomer | energy |
|---|---|
| C#C/C=C/C=O | 0.00 |
| C#CC(=C)C=O | 0.07 ± 0.01 |
| C=C=C=CC=O | 0.34 ± 0.01 |
| C#CC1=CC1O | 1.75 ± 0.01 |
| OC=C=C1C=C1 | 2.11 ± 0.01 |

| isomer | energy |
|---|---|
| COC(=O)C=C=COSC | 0.00 |
| COC(=O)C1C=C1S(C)=O | 0.61 ± 0.03 |
| COC(=O)/C=C\C#S(C)=O | 1.13 ± 0.03 |
| CO/C([O-])=C1C=C\1[S+](C)O | 2.28 ± 0.03 |
| COC12OC3[C-](C31)[S+](C)O2 | 2.47 ± 0.03 |
| COC(=O)C1[C-]=C1[S+](C)O | 2.71 ± 0.03 |